Calculated reactions, lowest barriers found (electronic energies, gas phase; relative to separate molecules; products in contact; closed-shell steps only)

Start: CC1CSS1.NOC(N)=C=S

| product | reaction energy (kcal/mol) | barrier (kcal/mol) | kind |
|---|---|---|---|
| CC(C[S-])SN.NC(=O)C#[S+] | -28.1 ± 2.2 | 10.0 ± 2.1 |  |

* * *

Start: C=C(CC)[C@@]1(CC)[C@@H](C)N1C

| product | reaction energy (kcal/mol) | barrier (kcal/mol) | kind |
|---|---|---|---|
| C=NC(C)/C(CC)=C(/C)CC | -11.3 ± 0.8 | 55.7 ± 0.8 |  |
| C=C(CC)/C(CC)=C(\C)NC | -10.5 ± 0.8 | 66.0 ± 0.8 |  |
| C=CC(CC)(NC)C(=C)CC | -2.4 ± 0.8 | 70.0 ± 0.8 |  |